Easiest reactions found, calculated (gas phase, no zero-point energy; products apart; ±0.5 kcal/mol)

Reactant: N[C@@H]1CN[C@]1(F)Cl
Product: Cl.NC1CN=C1F
Barrier: 29.9 kcal/mol
Reaction energy: 19.0 kcal/mol

Reactant: N[C@@H]1CN[C@]1(F)Cl
Product: N/C=C(\F)NCCl
Barrier: 46.2 kcal/mol
Reaction energy: 1.4 kcal/mol

Reactant: N[C@@H]1CN[C@]1(F)Cl
Product: F.NC1CN=C1Cl
Barrier: 52.9 kcal/mol
Reaction energy: 16.7 kcal/mol

Reactant: N[C@@H]1CN[C@]1(F)Cl
Product: N=C(F)C(N)CCl
Barrier: 66.9 kcal/mol
Reaction energy: -12.5 kcal/mol

Reactant: N[C@@H]1CN[C@]1(F)Cl
Product: N=CCNC(F)Cl
Barrier: 92.0 kcal/mol
Reaction energy: -2.2 kcal/mol

Reactant: N[C@@H]1CN[C@]1(F)Cl
Product: CNC(F)(Cl)C=N
Barrier: 96.7 kcal/mol
Reaction energy: -0.6 kcal/mol